Calculated reactions (gas phase, no zero-point energy; products apart; machine-learned potential)

reactant: C1[C@@H:3]2[C@H:2]([Cl:1])[P:4]12
product: C1[CH:3]=[CH:2][P:4]1[Cl:1]
bonds: broken Cl1-C2, C3-P4; formed Cl1-P4
barrier: 35.2 ± 0.4 kcal/mol
reaction energy: -21.5 ± 0.3 kcal/mol

reactant: C1[C@@H:3]2[C@H:2]([Cl:1])[P:4]12
product: C1[CH:3]([Cl:1])[CH:2]=[P:4]1
bonds: broken Cl1-C2, C3-P4; formed Cl1-C3
barrier: 37.2 ± 0.3 kcal/mol
reaction energy: -2.6 ± 0.3 kcal/mol

reactant: Cl[C@H:1]1[C@H:2]2[CH2:3][P:4]12
product: Cl/[CH:1]=[P:4]/[CH:2]=[CH2:3]
bonds: broken C1-C2, C3-P4
barrier: 45.2 ± 0.4 kcal/mol
reaction energy: 4.6 ± 0.3 kcal/mol

reactant: Cl[C@H]1[C@H:1]2C[P:2]12
product: ClC1[C:1]2=[PH:2]1C2
bonds: broken C1-H3; formed P2-H3
barrier: 54.5 ± 0.3 kcal/mol
reaction energy: 46.5 ± 0.3 kcal/mol

reactant: [C@@H]12[C@H:2]([Cl:1])[P:4]1[CH2:3]2
product: C1([CH2:3][Cl:1])[CH:2]=[P:4]1
bonds: broken Cl1-C2, C3-P4; formed Cl1-C3
barrier: 56.5 ± 0.4 kcal/mol
reaction energy: 10.5 ± 0.4 kcal/mol

reactant: C/[CH:1]=N\[C@:2]1(C)[C@@H](N)[CH2:3]1
product: C[C@H:1]1N=[C:2](C)[C@@H](N)[CH2:3]1
bonds: broken C2-C3; formed C1-C3
barrier: 53.3 ± 2.1 kcal/mol
reaction energy: -32.3 ± 0.6 kcal/mol

reactant: C[C@@:2]1(/N=C\[CH3:1])[C@@H](N)[CH2:3]1
product: C/[C:2](=N\C=[CH2:1])C(N)[CH3:3]
bonds: broken C1-H4, C2-C3; formed C3-H4
barrier: 55.3 ± 0.6 kcal/mol
reaction energy: -12.5 ± 0.6 kcal/mol

reactant: C/C=N\[C@:1]1([CH3:2])[C@@H](N)[CH2:3]1
product: C/C=N\[C:1](C(N)[CH3:3])=[CH2:2]
bonds: broken C1-C3, C2-H4; formed C3-H4
barrier: 67.2 ± 2.1 kcal/mol
reaction energy: -9.7 ± 0.6 kcal/mol

reactant: N[C@H]1C[C@@:2]1(/N=C\[CH3:1])[CH3:3]
product: NC1C/[C:2]1=N\C=[CH2:1].[CH4:3]
bonds: broken C1-H4, C2-C3; formed C3-H4
barrier: 90.2 ± 0.6 kcal/mol
reaction energy: 31.2 ± 0.6 kcal/mol

reactant: O=C1CC[BH:3][P:2]1C#[N:1]
product: O=C1CC[BH:3][N:1]=C=[P:2]1
bonds: broken P2-B3; formed N1-B3
barrier: 16.7 ± 0.6 kcal/mol
reaction energy: 3.4 ± 0.6 kcal/mol

reactant: O=[C:4]1[P:2](C#[N:1])BC[CH2:3]1
product: O=[C:4]=[CH:3]CB[P:2]=C=[NH:1]
bonds: broken P2-C4, C3-H5; formed N1-H5
barrier: 50.2 ± 0.6 kcal/mol
reaction energy: 32.6 ± 0.6 kcal/mol

reactant: N#C[P:1]1C(=O)C[CH2:3][BH:2]1
product: N#C[PH:1]C(=O)C[CH:3]=[BH:2]
bonds: broken P1-B2, C3-H4; formed P1-H4
barrier: 51.3 ± 0.6 kcal/mol
reaction energy: 51.0 ± 0.6 kcal/mol

reactant: N#CP1BC[CH2:1]C1=[O:2]
product: N#CP1BC[CH:1]=C1[OH:2]
bonds: broken C1-H3; formed O2-H3
barrier: 71.0 ± 0.6 kcal/mol
reaction energy: 9.6 ± 0.6 kcal/mol

reactant: CN[CH:1]1N[NH:4][S:3][CH2:2]1
product: CN/[CH:1]=[NH+]\[NH-:4].[CH2:2]=[S:3]
bonds: broken C1-C2, S3-N4
barrier: 37.2 ± 0.5 kcal/mol
reaction energy: 49.5 ± 0.5 kcal/mol

reactant: C[NH:1][CH:2]1CSN[NH:3]1
product: C1SN[N:3]=[CH:2]1.C[NH2:1]
bonds: broken N1-C2, N3-H4; formed N1-H4
barrier: 51.9 ± 0.5 kcal/mol
reaction energy: 13.3 ± 0.5 kcal/mol

reactant: C[NH:1][CH:2]1CSN[NH:3]1
product: C/[N:1]=[CH:2]/CSN[NH2:3]
bonds: broken N1-H4, C2-N3; formed N3-H4
barrier: 59.9 ± 0.5 kcal/mol
reaction energy: 11.1 ± 0.5 kcal/mol